Substituent effects on [R]CC(=O)OC(C)=O with methoxymethyl cation (substitution at carbon), computed (electronic energies, gas phase; relative to the pair in contact; products in contact; lowest routes found)

R = difluoromethyl: C=[O+]C.CC(=O)OC(=O)CC(F)F → C=O.CO/C(CC(F)F)=[O+]\C(C)=O

| R | barrier (eV) | reaction energy (eV) |
|---|---|---|
| amino | 2.08 ± 0.03 | -0.01 ± 0.03 |
| hydroxy | 2.19 ± 0.02 | 0.17 ± 0.02 |
| cyclobutyl | 2.33 ± 0.03 | 0.22 ± 0.02 |
| ethyl | 2.34 ± 0.02 | 0.14 ± 0.02 |
| H | 2.34 ± 0.02 | 0.07 ± 0.02 |
| mercapto | 2.34 ± 0.03 | 0.17 ± 0.03 |
| difluoromethyl | 2.35 ± 0.04 | 0.44 ± 0.04 |
| chloromethyl | 2.37 ± 0.04 | 0.27 ± 0.04 |